Calculated reactions (gas phase, no zero-point energy; products apart)

C[C@H]1P[C:1](C)([CH3:2])[C@H:3]1C=[O:4] → CC(P[C:1](C)=[CH2:2])/[CH:3]=C\[OH:4] (rearrangement): broken C1-C3, C2-H5; formed O4-H5; barrier 48.8 ± 0.6 kcal/mol, ΔE 9.3 ± 0.6 kcal/mol

C[C@@H]1[C@H](C=O)[C:2](C)([CH3:3])[PH:1]1 → C[C@@H]1[C@H](C=O)[C:2](C)=[P:1]1.[CH4:3] (loss of methane): broken P1-H4, C2-C3; formed C3-H4; barrier 88.2 ± 2.1 kcal/mol, ΔE 15.9 ± 0.6 kcal/mol